Calculated barriers (electronic energies, gas phase; relative to separate molecules; closed-shell steps only; from a machine-learned potential)

product, barrier (kJ/mol)

**NSCC1CN1**
C=CCNSN	241 ± 9
C=CNCSN	251 ± 2
C/N=C/CSN	278 ± 2
NC/C=C/SN	345 ± 2

---

**CO/N=C1/[C@@H](Cl)[C@H](C)[C@@H]1Br**
CO/N=C1/C=C(C)C1Br.Cl	248 ± 3  (loss of hydrogen chloride)
C=CC(Cl)/C(=C/Br)NOC	269 ± 3

---

**C=CC(OC#CN)C(C)=O**
CC(=O)/C=C/CC(N)=C=O	60 ± 3  ([3,3] sigmatropic shift)
C=CC1=C(C)O/C(=C\N)O1	191 ± 3
C=CC(O[C]C=N)C(C)=O	327 ± 3  ([1,2] hydrogen shift)

---

**C[C@@H]1NN[C@H]2CCN2O1**
C=CNNC(C)ON=C	253 ± 3
C=CNNC1CCN1O	256 ± 3
C[C@@H](O)NN[C@H]1CC=N1	260 ± 3

---

**C#CCCO/N=C/S**
C#CCCONC=S	141 ± 2  ([1,3] hydrogen shift)
SC1C=C=CCON1	227 ± 2
C#CCCO.N#CS	235 ± 2
O=NC(S)C=C1CC1	314 ± 2

---

**C=C(F)c1nc(=S)oo1**
C=C(F)C(=O)/N=C1\OS1	18 ± 3  ([1,5] shift of a group)

---

**CCCC1CNCO1**
C=[NH+][CH2-].CCCC=O	223 ± 2  (retro-[3+2] cycloaddition)
C=NCC(O)CCC	260 ± 2
CC/C=C/CNCO	294 ± 2
CCC/C=C\NCO	354 ± 2
CCCCCNC=O	370 ± 9
C=NCOCCCC	448 ± 2

---

**C=N/N=C1\CO1.OC1=CC=C=N1**
C=N/N=C1/O[C@@H]1[C@H]1C=CC(O)=N1	33 ± 9  (addition)
C=N[N-][C@@]1([C@@]2(O)C=CC#[N+]2)CO1	66 ± 9  (addition)

---

**C[C@@H]1P[C@@]1(C)O.ClC1O[SiH2]1**
C[C@@H]1P[C@@]1(C)[C@H](Cl)O[SiH2]O	146 ± 3

---

**CCOCCC(C)C=S**
CCOCC/C(C)=C\S	266 ± 3  ([1,3] hydrogen shift)
C/C=C\COCC.C=S	268 ± 3
C=CCCOCC.C=S	285 ± 9
C=CC(C)C=S.CCO	298 ± 3  (loss of ethanol)
C=C.CC(C=S)CCO	305 ± 3  (loss of ethylene)

---

**C[SiH2]C(N)=O.O[C@@H]1NC[C@H]1P**
C[SiH2]C(=O)O[C@@H]1NC[C@H]1P.N	163 ± 3
C[SiH2]O[C@@H]1NC[C@H]1P.NC=O	168 ± 3
C[SiH2]C(=O)P[C@@H]1CN[C@H]1O.N	201 ± 3
C[SiH2][C@@H](N)OP[C@@H]1CN[C@H]1O	253 ± 3  (addition)

---

**C=NC(=N)Cl.CP(C)C=O**
CP(C)C(Cl)OCN=C=N	124 ± 3
CP(C)C1NC(Cl)=NCO1	155 ± 3  ([4+2] cycloaddition)